Addition: 6 computed examples (gas phase, no zero-point energy; relative to separate molecules; closed-shell steps only; machine-learned potential, ±0.03 eV)

barrier, reaction energy in eV
F/C(Cl)=C(\S)Cl.OCCSF → FSCCO[C@@](S)(Cl)[C@@H](F)Cl: 2.46, -0.91
C=NC(=S)SN.PNCC=S → C=NC(SN)SPNCC=S: 1.18, -0.88
F/C(Cl)=C(\S)Cl.OCCSF → FSCCO[C@@](F)(Cl)[C@@H](S)Cl: 2.21, -1.19
CN(C)/C=N/N.NOC1=CCS1 → CN(C)CN(N)C1(ON)C=CS1: 2.13, -0.23
CC(F)C=O.N/C(F)=C(\N)S → C[C@@H](F)CO[C@@](N)(F)C(N)=S: 0.91, -1.55
C/C=C1/CSS1.FC1=CSCC1 → C[C@@H](C1=CSS1)[C@@]1(F)CCSC1: 1.25, -1.47